Computed reactions and their energies (gas phase, no zero-point energy; products apart; from a machine-learned potential)

# CC(=O)N1CC1N

| product | reaction energy (kcal/mol) |
|---|---|
| C/C(O)=N/CC=N | -9 ± 1 |
| CC1=NCC(N)O1 | -21 ± 1 |
| C/C(O)=N/C=C/N | -7 ± 1 |
| C[C@]1(O)N[C@@H]2CN21 | 26 ± 1 |

---

# C/C(S)=C1/CSN(C)O1

| product | reaction energy (kcal/mol) |
|---|---|
| C/N=[S+]/C/C([O-])=C(/C)S | 5 ± 2 |
| CC(=S)C1=CSN(C)O1.[H][H] | 30 ± 1 |

---

# C=CNN[C@]1(O)N[C@@H](C)O1

| product | reaction energy (kcal/mol) |
|---|---|
| C=CNNC(=O)NC(C)O | -31 ± 1 |
| C=CNNC(=N)O.CC=O | 1 ± 1 |

---

# C=C1CN[C@H](O)[C@@H](C)[C@]1(C)F

| product | reaction energy (kcal/mol) |
|---|---|
| C=C(CN)[C@@](C)(F)[C@H](C)C=O | 13 ± 1 |
| C=C1CNC(O)C(C)=C1C.F | 12 ± 1 |
| C=CC(O)NC/C(C)=C(/C)F | 24 ± 1 |
| C[C@@H]1[C@@H]2NC[C@@](C)(O2)[C@@]1(C)F | -6 ± 1 |
| C=C(CNC=O)C(C)(F)CC | -5 ± 1 |

---

# CPC1=C(C)N(C)C1

| product | reaction energy (kcal/mol) |
|---|---|
| C=C(PC)/C(C)=N/C | -13 ± 1 |
| [CH2-]C1=C(PC)C[NH+]1C | 42 ± 1 |
| C=[N+](C)[C-](C)/C=P/C | 11 ± 1 |

---

# C[SiH2]C(C)(Cl)N=C(C)C

| product | reaction energy (kcal/mol) |
|---|---|
| CC(C)=NC(C)(C)[SiH2]Cl | -24 ± 1 |
| C=C(N=C(C)C)[SiH2]C.Cl | 15 ± 1 |
| C[SiH2]C(CCl)N=C(C)C | 0 ± 1 |
| C=C(C)NC(C)(Cl)[SiH2]C | 3 ± 1 |
| CC(C)=N[Si@H](C)[C@@H](C)Cl | -24 ± 1 |

---

# C[C@](CF)(CCl)[C@H](O)SBr

| product | reaction energy (kcal/mol) |
|---|---|
| CC(C=O)(CF)CCl.SBr | 16 ± 1 |
| Br.CC(CF)(CCl)SC=O | 5 ± 1 |
| Br.CC(CF)(CCl)C(O)=S | 3 ± 1 |
| C[C@](CF)(CCl)[C@@H](Br)SO | 14 ± 1 |
| C[C@@](Cl)(CF)C[C@H](O)SBr | -3 ± 1 |
| CC(CF)CCl.O=CSBr | 9 ± 1 |

---

# C=C(C)C(=C=O)/C=C/C

| product | reaction energy (kcal/mol) |
|---|---|
| C/C=C/C1=C(C)CC1=O | -5 ± 1 |
| C=C(C)C1=CC(C)C1=O | -2 ± 1 |